Computed reactions, easiest found (gas phase, no zero-point energy; products apart; closed-shell steps only)

**CCC(N(C)N)N(C)SC**

| product | barrier (kcal/mol) | reaction energy (kcal/mol) | kind |
|---|---|---|---|
| CC[C-](N(C)[NH3+])N(C)SC | 71.0 ± 0.7 | +70.5 ± 0.7 | [1,3] hydrogen shift |
| C/C=C/N(C)SC.CNN | 72.2 ± 0.7 | +19.0 ± 0.7 |  |


**NC1NCO/C1=C\[SiH3]**

| product | barrier (kcal/mol) | reaction energy (kcal/mol) | kind |
|---|---|---|---|
| C=NC(N)/C(O)=C/[SiH3] | 39.8 ± 0.6 | +7.1 ± 0.6 |  |
| C=NC(N)C(=O)C[SiH3] | 48.6 ± 0.6 | +1.4 ± 0.6 |  |
| N.[SiH3]/C=C1/C=NCO1 | 53.1 ± 0.6 | +6.3 ± 0.6 | loss of ammonia |
| N/C=N\CO/C=C\[SiH3] | 82.6 ± 0.6 | +9.5 ± 0.6 |  |
| NC(/C=C\[SiH3])NC=O | 82.7 ± 0.6 | -9.7 ± 0.6 |  |


**C[C@]1(Cl)S[C@H]1N**

| product | barrier (kcal/mol) | reaction energy (kcal/mol) | kind |
|---|---|---|---|
| CC(=S)C=N.Cl | 20.7 ± 0.4 | +13.0 ± 0.4 | loss of hydrogen chloride |
| CC(=S)C(N)Cl | 23.1 ± 0.4 | -2.1 ± 0.4 |  |
| CC(N)C(=S)Cl | 45.9 ± 0.4 | -0.2 ± 0.4 |  |
| C/C(Cl)=C(/N)S | 53.2 ± 2.0 | -1.7 ± 0.4 |  |
| CC(S)(Cl)C=N | 56.7 ± 0.4 | +2.2 ± 0.4 |  |
| C=C(Cl)C(N)S | 60.3 ± 2.0 | +7.2 ± 0.4 |  |


**N=CC1C(=O)C1=S**

| product | barrier (kcal/mol) | reaction energy (kcal/mol) | kind |
|---|---|---|---|
| N=C/C=C1\SC1=O | 1.3 ± 0.5 | -31.6 ± 0.5 | [1,3] shift of a group |
| N=C/C=C1/SC1=O | 3.7 ± 0.5 | -31.7 ± 0.5 | [1,3] shift of a group |
| C#N.O=C1C=C1S | 28.7 ± 0.5 | -4.6 ± 0.5 | loss of hydrogen cyanide |
| C#N.OC1=CC1=S | 32.2 ± 0.5 | +0.4 ± 0.5 | loss of hydrogen cyanide |